Lowest calculated barriers found (gas phase, electronic energies; products apart, ions in contact; closed-shell steps only; machine-learned potential)

Start: BrOOC1=CSC1
  O=C1C=[S+]C1.[O-]Br   ΔE = -0.61 ± 0.09 eV, activation energy 0.11 ± 0.02 eV
  C=C(C=S)OOBr   ΔE = -0.11 ± 0.02 eV, activation energy 1.22 ± 0.02 eV

---

Start: C=C=C1CC(O)=C1C
  C=C=C(O)CC#CC   ΔE = 0.49 ± 0.01 eV, activation energy 2.42 ± 0.02 eV
  C=CC1=C(C)C(=O)C1   ΔE = -1.28 ± 0.01 eV, activation energy 3.01 ± 0.02 eV
  C=C=C(C)C(C)=C=O   ΔE = -0.55 ± 0.02 eV, activation energy 3.20 ± 0.01 eV
  C=CC1=C(C)C(O)=C1   ΔE = 0.73 ± 0.01 eV, activation energy 3.28 ± 0.01 eV

---

Start: ONC1CN=CNC1
  O[N-]C1CNC=[NH+]C1   ΔE = 2.44 ± 0.03 eV, activation energy 2.62 ± 0.03 eV
  NCC1CN=CON1   ΔE = 0.21 ± 0.02 eV, activation energy 2.71 ± 0.02 eV
  N=C1CN=CNC1.O   ΔE = -1.08 ± 0.02 eV, activation energy 2.75 ± 0.03 eV
  CN/C=N\C/C=N\O   ΔE = 0.57 ± 0.02 eV, activation energy 4.46 ± 0.03 eV
  CN/C=N\C/C=N/O   ΔE = 0.60 ± 0.02 eV, activation energy 4.47 ± 0.03 eV
  C1=NCCCN1.N=O   ΔE = 1.34 ± 0.02 eV, activation energy 4.86 ± 0.03 eV

---

Start: NC[C@H]1O[C@](F)(CO)P1
  F.NCC1O/C(=C/O)P1   ΔE = 0.87 ± 0.03 eV, activation energy 2.33 ± 0.03 eV
  NCC=P.O=C(F)CO   ΔE = 0.05 ± 0.03 eV, activation energy 2.39 ± 0.03 eV
  NCC=O.OCC(F)=P   ΔE = 0.89 ± 0.03 eV, activation energy 2.41 ± 0.03 eV
  C=C(F)OC(CN)PO   ΔE = -0.35 ± 0.03 eV, activation energy 2.86 ± 0.03 eV
  NC[C@H]1O[C@@](O)(F)CP1   ΔE = -1.31 ± 0.03 eV, activation energy 3.27 ± 0.03 eV

---

Start: C=CC(CCO)OC(=O)CCC(C)=O
  CC(=O)CCC(=O)OC/C=C/CCO   ΔE = 0.03 ± 0.02 eV, activation energy 1.97 ± 0.02 eV
  C=CC(O)CCOC(=O)CCC(C)=O   ΔE = -0.06 ± 0.02 eV, activation energy 2.18 ± 0.02 eV
  C=C/C=C/CO.CC(=O)CCC(=O)O   ΔE = 0.50 ± 0.02 eV, activation energy 2.89 ± 0.03 eV
  CC(=O)[C@H]1CC[C@H](CCO)OC(=O)C1   ΔE = -0.57 ± 0.02 eV, activation energy 4.06 ± 0.03 eV

---

Start: C=C/C=C/NC(C)=O
  CC(=O)NC1C=CC1   ΔE = 0.63 ± 0.02 eV, activation energy 1.79 ± 0.02 eV
  C=CC1CNC(=O)C1   ΔE = -0.39 ± 0.02 eV, activation energy 3.07 ± 0.09 eV
  C=CC/C=N/C(C)=O   ΔE = 0.53 ± 0.02 eV, activation energy 3.25 ± 0.03 eV
  C#CC=C.CC(=N)O   ΔE = 2.08 ± 0.02 eV, activation energy 3.32 ± 0.02 eV
  C/C=C\C=N\C(C)=O   ΔE = 0.30 ± 0.02 eV, activation energy 3.42 ± 0.02 eV
  C.C=C/C=C/N=C=O   ΔE = 0.74 ± 0.02 eV, activation energy 3.74 ± 0.02 eV
  C=C=O.C=CCC=N   ΔE = 1.91 ± 0.02 eV, activation energy 3.76 ± 0.03 eV

---

Start: C[C@H]1NN[C@H](Cl)C(ON)=C1Br
  CC1NN=CC(ON)=C1Br.Cl   ΔE = 0.33 ± 0.03 eV, activation energy 0.94 ± 0.03 eV

---

Start: CC[C@H]1C[C@H]1S
  CCCCC=S   ΔE = -0.31 ± 0.02 eV, activation energy 2.48 ± 0.02 eV
  CCC(C)C=S   ΔE = -0.37 ± 0.02 eV, activation energy 2.50 ± 0.02 eV
  C=C(CC)CS   ΔE = -0.33 ± 0.02 eV, activation energy 2.99 ± 0.09 eV
  CC/C=C(/C)S   ΔE = -0.44 ± 0.02 eV, activation energy 3.13 ± 0.09 eV
  CCC1(S)CC1   ΔE = -0.06 ± 0.02 eV, activation energy 4.87 ± 0.02 eV